Easiest reactions found, calculated (electronic energies, gas phase; products apart; ±0.8 kcal/mol)

C=CC(OC=N)S(C)=O
→ C/C=C/OC=N.C=S=O: ΔE = 13.3 kcal/mol; activation energy 38.0 kcal/mol
→ CS(=O)/C=C/CNC=O: ΔE = -16.9 kcal/mol; activation energy 42.9 kcal/mol
→ C=C[C-](OC=N)[S+](C)O: ΔE = 24.5 kcal/mol; activation energy 49.4 kcal/mol
→ C=CC(OC=N)[S+]([CH2-])O: ΔE = 27.5 kcal/mol; activation energy 51.1 kcal/mol
→ C=C=CS(C)=O.NC=O: ΔE = 14.3 kcal/mol; activation energy 59.5 kcal/mol

C=CC(OC=N)Oc1ccccc1
→ N=CO/C=C\CC1C=CC=CC1=O: ΔE = 12.2 kcal/mol; activation energy 41.7 kcal/mol
→ C/C=C\Oc1ccccc1.N=C=O: ΔE = -8.2 kcal/mol; activation energy 49.0 kcal/mol
→ C#N.C=CC(O)Oc1ccccc1: ΔE = 9.7 kcal/mol; activation energy 68.1 kcal/mol
→ C=C[C@@H]1OC2=C[C@H]3C=C[C@@H]2N[C@H]3O1: ΔE = 62.5 kcal/mol; activation energy 73.2 kcal/mol
→ C=C[C@@H]1OC(=N)[C@H]2C=CCC(=C2)O1: ΔE = 58.8 kcal/mol; activation energy 94.7 kcal/mol